Calculated reactions, lowest barriers found (gas phase, no zero-point energy; reactants and products apart; closed-shell steps only; from a machine-learned potential)

# O=C(O)CC(=O)CC(=O)O
* C=C(O)CC(=O)O.O=C=O, barrier 126 ± 2 kJ/mol; energy change 12 ± 2 kJ/mol  (loss of carbon dioxide)
* O=C1C=C(O)OC(O)(O)C1, barrier 163 ± 2 kJ/mol; energy change 89 ± 2 kJ/mol
* O=C(O)CC(=O)C=C(O)O, barrier 182 ± 2 kJ/mol; energy change 36 ± 2 kJ/mol
* O=C1CC(=O)OC(O)(O)C1, barrier 222 ± 2 kJ/mol; energy change 45 ± 2 kJ/mol
* O=C(O)/C=C(/O)CC(=O)O, barrier 255 ± 2 kJ/mol; energy change 22 ± 2 kJ/mol  ([1,3] hydrogen shift)
# CS[C@H](C)[C@H]1[SiH2]CN[C@H]1C
* C/C=C(\[SiH2]CN)C(C)SC, barrier 256 ± 3 kJ/mol; energy change 39 ± 3 kJ/mol
* C=S.CC[C@H]1[SiH2]CN[C@H]1C, barrier 300 ± 9 kJ/mol; energy change 114 ± 3 kJ/mol
* C=C[C@H]([SiH2]CN)[C@@H](C)SC, barrier 310 ± 3 kJ/mol; energy change 53 ± 3 kJ/mol
* C.C/C(S)=C1\[SiH2]CNC1C, barrier 349 ± 9 kJ/mol; energy change 54 ± 3 kJ/mol  (loss of methane)
* CN[C@@H](C)C(=[SiH2])[C@@H](C)SC, barrier 405 ± 3 kJ/mol; energy change 159 ± 3 kJ/mol
# CC1(CN)OO1
* CC(=O)OCN, barrier 114 ± 9 kJ/mol; energy change -343 ± 2 kJ/mol
* C/C(CN)=[O+]/[O-], barrier 185 ± 2 kJ/mol; energy change 98 ± 2 kJ/mol  (ring opening)
* C/C(=C\N)OO, barrier 277 ± 2 kJ/mol; energy change 16 ± 2 kJ/mol
# C[C@]1(N)COC[C@]1(C)F
* C=C1COCC1(C)N.F, barrier 247 ± 3 kJ/mol; energy change 75 ± 3 kJ/mol  (loss of hydrogen fluoride)
* CC1=COCC1(C)N.F, barrier 249 ± 3 kJ/mol; energy change 49 ± 3 kJ/mol  (loss of hydrogen fluoride)
* CC(C)(F)C(C)(N)C=O, barrier 372 ± 9 kJ/mol; energy change -17 ± 3 kJ/mol
* CC(=N)COCC(C)F, barrier 409 ± 3 kJ/mol; energy change 55 ± 3 kJ/mol
* COCC(C)(F)C(C)=N, barrier 426 ± 3 kJ/mol; energy change 54 ± 3 kJ/mol
* C[C@H]1[C@@H](N)OC[C@]1(C)F, barrier 476 ± 3 kJ/mol; energy change -23 ± 3 kJ/mol
# CSC1=C(C)NO1
* CSC(=O)C(C)=N, barrier 68 ± 2 kJ/mol; energy change -287 ± 2 kJ/mol  (ring opening)
* C/[S+]=C1\O[N-]C1C, barrier 198 ± 2 kJ/mol; energy change 121 ± 2 kJ/mol  ([1,2] hydrogen shift)
# CC1O/C1=C/N.CN1OCC1=O
* C[C@H]1O[C@@H]1[C@H](N)OC1=CON1C, barrier 152 ± 4 kJ/mol; energy change -11 ± 4 kJ/mol  (addition)